Computed activation energies (gas phase, no zero-point energy; relative to separate molecules; from a machine-learned potential, ±3 kJ/mol)

product, barrier (kJ/mol)

Start: C=C=O.c1ccncc1
O=C1C[C@H]2C=C[C@@H]1C=N2	164
O=C1C[C@H]2C=C[C@@H]1N=C2	178
O=C1CC2C=CN1C=C2	209
O=C=CC1C=CCC=N1	217
O=C=CC1C=CCN=C1	240
O=C1CN2C=CC1C=C2	243
O=C=CC1C=CNC=C1	254
C#COC1C=CN=CC1	281
O=CCc1ccncc1	287